[1,2] hydrogen shift, calculated reaction energy (gas phase, electronic energies; closed-shell steps only; from a machine-learned potential, ±0.8 kcal/mol)

(reaction energy; kcal/mol)
CC1=C=CCN=C1C=N → CC1=C=CC=[NH+]/C1=C/[NH-]: -8.4
N=C=C=C1COC=N1 → N=C=C=C1CO[C]N1: 25.7
CCC1(O)NCC(C)=C1F → CCC1(O)[NH2+]C=C(C)[C-]1F: 51.9
CO/C(C)=N/Cc1ccccc1 → CO/C(C)=[NH+]/[CH-]c1ccccc1: 40.3
COC(=O)C/N=C(\CC(C)C)OC → CO/C([O-])=C/[NH+]=C(\CC(C)C)OC: 26.0
CO/C(CC(F)(F)F)=N\Cc1cccs1 → CO[C-](CC(F)(F)F)/[NH+]=C\c1cccs1: 35.9